Calculated reactions, lowest barriers found (gas phase, no zero-point energy; reactants and products apart; closed-shell steps only)

Reactant: CCC(=N)C(Cl)/N=N\N
Product: CCC(=N)/C=N/N=N.Cl
Barrier: 24 ± 1 kcal/mol
Reaction energy: 16 ± 1 kcal/mol

Reactant: CCC(=N)C(Cl)/N=N\N
Product: CCC(=N)C(N)Cl.N#N
Barrier: 47 ± 2 kcal/mol
Reaction energy: -63 ± 1 kcal/mol

Reactant: CCC(=N)C(Cl)/N=N\N
Product: CCC#N.NN/N=C/Cl
Barrier: 54 ± 1 kcal/mol
Reaction energy: 18 ± 1 kcal/mol

Reactant: CCC(=N)C(Cl)/N=N\N
Product: CCC=N.N=N/N=C/Cl
Barrier: 67 ± 1 kcal/mol
Reaction energy: 29 ± 1 kcal/mol

Reactant: CCC(=N)C(Cl)/N=N\N
Product: CCC#N.N/N=N\CCl
Barrier: 103 ± 1 kcal/mol
Reaction energy: 6 ± 1 kcal/mol

* * *

Reactant: C=C=C(N)C(C)(O)F
Product: C=C=C(N)C(C)=O.F
Barrier: 41 ± 1 kcal/mol
Reaction energy: 6 ± 1 kcal/mol

Reactant: C=C=C(N)C(C)(O)F
Product: CC#CN.CC(=O)F
Barrier: 44 ± 1 kcal/mol
Reaction energy: 9 ± 1 kcal/mol

Reactant: C=C=C(N)C(C)(O)F
Product: C=C=C(N)C(=C)O.F
Barrier: 48 ± 1 kcal/mol
Reaction energy: 20 ± 1 kcal/mol

Reactant: C=C=C(N)C(C)(O)F
Product: C=C(F)/C(N)=C(\C)O
Barrier: 52 ± 1 kcal/mol
Reaction energy: -10 ± 1 kcal/mol

Reactant: C=C=C(N)C(C)(O)F
Product: C=C(O)F.CC#CN
Barrier: 67 ± 1 kcal/mol
Reaction energy: 34 ± 1 kcal/mol

* * *

Reactant: C=C=C(N=C)C(C)OCC
Product: C=C/C(=C\C)N=C.CC=O
Barrier: 44 ± 1 kcal/mol
Reaction energy: -10 ± 1 kcal/mol

Reactant: C=C=C(N=C)C(C)OCC
Product: C=C1/C(=N\C)[C@@H](C)O[C@H]1C
Barrier: 62 ± 2 kcal/mol
Reaction energy: -36 ± 1 kcal/mol

Reactant: C=C=C(N=C)C(C)OCC
Product: C=C[C@@]1(N=C)CCO[C@@H]1C
Barrier: 64 ± 2 kcal/mol
Reaction energy: -27 ± 1 kcal/mol

Reactant: C=C=C(N=C)C(C)OCC
Product: C=C=C=NC.C=COCC
Barrier: 66 ± 1 kcal/mol
Reaction energy: 30 ± 1 kcal/mol

Reactant: C=C=C(N=C)C(C)OCC
Product: CCOC(C)C1=NCC=C1
Barrier: 69 ± 1 kcal/mol
Reaction energy: -42 ± 1 kcal/mol

* * *

Reactant: CC[C@@H](C)C#C[C@@H](S)Br
Product: Br.CCC(C)C#CC=S
Barrier: 32 ± 1 kcal/mol
Reaction energy: 13 ± 1 kcal/mol

Reactant: CC[C@@H](C)C#C[C@@H](S)Br
Product: Br.CCC(C)=C=C=CS
Barrier: 44 ± 1 kcal/mol
Reaction energy: 20 ± 1 kcal/mol

Reactant: CC[C@@H](C)C#C[C@@H](S)Br
Product: CC[C@@H](C)/C=C1/S[C@H]1Br
Barrier: 58 ± 1 kcal/mol
Reaction energy: -8 ± 1 kcal/mol

Reactant: CC[C@@H](C)C#C[C@@H](S)Br
Product: C=C.CC=C=CC(S)Br
Barrier: 60 ± 1 kcal/mol
Reaction energy: 25 ± 1 kcal/mol

* * *

Reactant: CC1=C=C(P)NCC1
Product: CC1=CC(=P)NCC1
Barrier: 20 ± 1 kcal/mol
Reaction energy: -48 ± 1 kcal/mol

Reactant: CC1=C=C(P)NCC1
Product: C=C(C)C#CP.C=N
Barrier: 40 ± 1 kcal/mol
Reaction energy: 12 ± 1 kcal/mol

Reactant: CC1=C=C(P)NCC1
Product: C=C.CC#CC(=N)P
Barrier: 47 ± 1 kcal/mol
Reaction energy: 14 ± 1 kcal/mol

Reactant: CC1=C=C(P)NCC1
Product: CC1=[C-]C(=P)[NH2+]CC1
Barrier: 50 ± 1 kcal/mol
Reaction energy: 26 ± 1 kcal/mol

Reactant: CC1=C=C(P)NCC1
Product: CC1=CC(P)=NCC1
Barrier: 78 ± 1 kcal/mol
Reaction energy: -42 ± 1 kcal/mol

* * *

Reactant: CB1NCC1CCO
Product: CB1NCCCCO1
Barrier: 41 ± 1 kcal/mol
Reaction energy: -49 ± 1 kcal/mol

Reactant: CB1NCC1CCO
Product: C=[NH+]/[B-](C)=C/CCO
Barrier: 51 ± 1 kcal/mol
Reaction energy: 28 ± 1 kcal/mol

Reactant: CB1NCC1CCO
Product: C[BH-]1[NH+]=CC1CCO
Barrier: 63 ± 1 kcal/mol
Reaction energy: 25 ± 1 kcal/mol

Reactant: CB1NCC1CCO
Product: C=BNCCCCO
Barrier: 75 ± 1 kcal/mol
Reaction energy: 24 ± 1 kcal/mol

Reactant: CB1NCC1CCO
Product: CB=NCCCCO
Barrier: 86 ± 1 kcal/mol
Reaction energy: 0 ± 1 kcal/mol

Reactant: CB1NCC1CCO
Product: C=O.CB1NCC1C
Barrier: 92 ± 1 kcal/mol
Reaction energy: 19 ± 1 kcal/mol

* * *

Reactant: N=C1OCC1O.S=CCC1CN1
Product: OC1=C(NSCCC2CN2)OC1
Barrier: 37 ± 1 kcal/mol
Reaction energy: 8 ± 1 kcal/mol

* * *

Reactant: ONC1CNBO1
Product: OBNC/C=N\O
Barrier: 57 ± 1 kcal/mol
Reaction energy: -3 ± 1 kcal/mol

Reactant: ONC1CNBO1
Product: OBNC/C=N/O
Barrier: 59 ± 1 kcal/mol
Reaction energy: -4 ± 1 kcal/mol

Reactant: ONC1CNBO1
Product: N=C1CNBO1.O
Barrier: 65 ± 1 kcal/mol
Reaction energy: -34 ± 1 kcal/mol

Reactant: ONC1CNBO1
Product: O/[NH+]=C1\CN[BH2-]O1
Barrier: 72 ± 1 kcal/mol
Reaction energy: 44 ± 1 kcal/mol

Reactant: ONC1CNBO1
Product: OC1CNBON1
Barrier: 74 ± 1 kcal/mol
Reaction energy: -1 ± 1 kcal/mol

* * *

Reactant: C[C@@H]1C[C@H](C)[C@@]1(C)N=O
Product: C=CCC(C)/C(C)=N/O
Barrier: 42 ± 1 kcal/mol
Reaction energy: -16 ± 1 kcal/mol

* * *

Reactant: C1=C2CNOCN12
Product: [CH-]1ONCC2=[N+]1C2
Barrier: 46 ± 1 kcal/mol
Reaction energy: 0 ± 1 kcal/mol

Reactant: C1=C2CNOCN12
Product: C1ON2CC23CN13
Barrier: 47 ± 1 kcal/mol
Reaction energy: -20 ± 1 kcal/mol

Reactant: C1=C2CNOCN12
Product: C1=CNCONC=1
Barrier: 48 ± 2 kcal/mol
Reaction energy: -30 ± 1 kcal/mol

* * *

Reactant: CCC1(C)CN1C(=S)Cl
Product: C=C(CC)C/N=C(\S)Cl
Barrier: 27 ± 1 kcal/mol
Reaction energy: -2 ± 1 kcal/mol

Reactant: CCC1(C)CN1C(=S)Cl
Product: CC/C(C)=C/N=C(\S)Cl
Barrier: 37 ± 1 kcal/mol
Reaction energy: -7 ± 1 kcal/mol

Reactant: CCC1(C)CN1C(=S)Cl
Product: C=C(CC)C/N=C(/S)Cl
Barrier: 38 ± 1 kcal/mol
Reaction energy: -4 ± 1 kcal/mol

Reactant: CCC1(C)CN1C(=S)Cl
Product: C/C=C(\C)C/N=C(/S)Cl
Barrier: 38 ± 1 kcal/mol
Reaction energy: -5 ± 1 kcal/mol

Reactant: CCC1(C)CN1C(=S)Cl
Product: CCC1(C)CN=C(Cl)S1
Barrier: 38 ± 1 kcal/mol
Reaction energy: -26 ± 1 kcal/mol

Reactant: CCC1(C)CN1C(=S)Cl
Product: CCC1(C)CSC(Cl)=N1
Barrier: 42 ± 1 kcal/mol
Reaction energy: -28 ± 1 kcal/mol

Reactant: CCC1(C)CN1C(=S)Cl
Product: C/C=C(\C)CNC(=S)Cl
Barrier: 52 ± 1 kcal/mol
Reaction energy: -16 ± 1 kcal/mol

* * *

Reactant: COCC(C)(O)C(C)(C)Cl
Product: C=C(C)C(C)(O)COC.Cl
Barrier: 50 ± 1 kcal/mol
Reaction energy: 21 ± 1 kcal/mol

Reactant: COCC(C)(O)C(C)(C)Cl
Product: CO/C=C(\C)C(C)(C)Cl.O
Barrier: 73 ± 1 kcal/mol
Reaction energy: 13 ± 1 kcal/mol

Reactant: COCC(C)(O)C(C)(C)Cl
Product: C=O.CC(C)(O)C(C)(C)Cl
Barrier: 91 ± 2 kcal/mol
Reaction energy: 8 ± 1 kcal/mol

Reactant: COCC(C)(O)C(C)(C)Cl
Product: C.COCC(=O)C(C)(C)Cl
Barrier: 91 ± 1 kcal/mol
Reaction energy: 13 ± 1 kcal/mol

Reactant: COCC(C)(O)C(C)(C)Cl
Product: CC(C)Cl.COCC(C)=O
Barrier: 93 ± 1 kcal/mol
Reaction energy: 13 ± 1 kcal/mol

Reactant: COCC(C)(O)C(C)(C)Cl
Product: CC(=O)C(C)(C)Cl.COC
Barrier: 96 ± 1 kcal/mol
Reaction energy: 14 ± 1 kcal/mol